Isomers by computed energy, kcal/mol (electronic energies, gas phase; best shapes found; ±0.6 kcal/mol)

BO/N=C/C(=O)C=C < BO/N=C/C(O)=C=C < BON=C=C(O)C=C
0, 21, 27

CCNC(=O)CC(C)F < CCNC(=O)C(C)CF < CC/N=C(/O)C(C)CF < CCN/C(O)=C(/C)CF
0, 3, 18, 29

CC1=CC(NC=O)CC1 < CC1=CC[C@H]2NCO[C@@H]12 < C=N[C@@H]1CC=C(C)[C@@H]1O < C/C1=C/C/C=N\COC1
0, 16, 26, 36

CCCC(N)C(C)=S < C=C(S)C(N)CCC < CCC[C@H]1N[C@]1(C)S
0, 4, 13